Calculated relative energies of isomers, kJ/mol (electronic energies, gas phase; best shapes found; ±2 kJ/mol)

COCC(N)(O)CS  0
COC(N)(CO)CS  11
COC(N)(S)CCO  20
COC(S)(CN)CO  22

C[C@@H]1C[C@](C)(C#CF)[C@@H](S)O1  0
C[C@H](C#CF)C[C@@H](C)OC=S  18
C[C@@H](O)C[C@](C)(C#CF)C=S  53

C=C/C(Br)=P/S  0
C=CC(Br)=[PH]=S  41
C=C=C(Br)PS  80

CC(F)(F)C#C/C=C(/S)C=S  0
CC(F)(F)C=C=CC(S)=C=S  16
CC(F)(F)C#CCC1SC1=S  20
CC(F)(F)C#C/C=C1\SC1S  50
CC(F)(F)C#C[C@@H]1C(=S)[C@H]1S  108

C#C/C(C=O)=C/N  0
C#C/C(C=N)=C/O  27
C#CC(C=N)C=O  72
C#CC1=CNC1O  136

C=NCCC(C)(O)F  0
CN1CCC(C)(F)O1  118
C=NOC(C)(F)CC  134
C=C(F)CCN(C)O  206